Loss of hydrogen chloride, calculated (gas phase, no zero-point energy; products apart; closed-shell steps only; from a machine-learned potential, ±3 kJ/mol)

reaction energy in kJ/mol
- O=C(O)NCCl → C=NC(=O)O.Cl: 117
- C[C@@H]1N[C@H](Cl)COC(Cl)=C1Br → CC1N=CCOC(Cl)=C1Br.Cl: 73
- C=C1O[C@@](F)([C@@](N)(F)Cl)[C@@H]1C → C=C1O[C@@](F)(C(=N)F)[C@@H]1C.Cl: 59
- C[C@@](O)(Cl)[C@@]1([SiH3])C=CC1 → CC(=O)C1([SiH3])C=CC1.Cl: 28
- CNC(C)(C(=O)Cl)N(C)N → CNC1(C)C(=O)NN1C.Cl: 61
- C[C@@H]1C=CS[C@]1(Cl)SS → Cc1ccsc1SS.Cl: -30
- SC1(Cl)CCCC1 → Cl.S=C1CCCC1: 52
- C=COC(N)(Cl)CCC → C=COC(=N)CCC.Cl: 35
- CC[C@@H](N)[C@@](C)(O)Cl → CCC(N)C(C)=O.Cl: 45
- C[C@@H]1CN=C[C@](Cl)(C#N)O1 → CC1CN=C=C(C#N)O1.Cl: 221
- CC(F)(Cl)CCF → C/C(F)=C/CF.Cl: 85
- CC1=N[C@@H](Cl)[C@H](C)[SiH2]1 → CC1=CN=C(C)[SiH2]1.Cl: 66
- CC[Si](C)(C)C(Cl)C[SiH2]C → CC[Si](C)(C)/C=C\[SiH2]C.Cl: 83
- C/C=C(\C)OC(Cl)CO → C/C=C(\C)O/C=C/O.Cl: 83
- C/C=C(\C)OC(Cl)CO → C/C=C(\C)OCC=O.Cl: 43